Easiest reactions found, calculated (gas phase, electronic energies; reactants and products apart; closed-shell steps only; from a machine-learned potential)

{"reactant": "C=C1CC(=C)N(C(C)C)C1", "reactions_kj_mol": [{"product": "C=C1[CH-]C(=C)[NH+](C(C)C)C1", "barrier": 299, "reaction_energy": 163, "error": 3, "type": "hydrogen shift"}, {"product": "[CH-]=C1CC(=C)C[NH+]1C(C)C", "barrier": 322, "reaction_energy": 275, "error": 3, "type": "[1,3] hydrogen shift"}, {"product": "C=C1[CH-][N+](C(C)C)=C(C)C1", "barrier": 333, "reaction_energy": 101, "error": 3, "type": "[1,4] hydrogen shift"}]}

{"reactant": "CC=C=CN1NO1.O=CC1=CN=CN1", "reactions_kj_mol": [{"product": "C/C=C(/CN1NO1)N1C=NC=C1C=O", "barrier": 268, "reaction_energy": -140, "error": 4, "type": "addition"}]}

{"reactant": "CC/C(C)=N/CC(C)C", "reactions_kj_mol": [{"product": "C=CC.C=NC(C)CC", "barrier": 258, "reaction_energy": 121, "error": 3, "type": "loss of propene"}, {"product": "C/C=C(\\C)NCC(C)C", "barrier": 272, "reaction_energy": 17, "error": 3, "type": "[1,3] hydrogen shift"}, {"product": "C=NC(=C)CC.CCC", "barrier": 344, "reaction_energy": 112, "error": 3}, {"product": "CC[C@]1(C)C[C@H](C)CN1", "barrier": 399, "reaction_energy": -34, "error": 3}, {"product": "C.CC=C=NCC(C)C", "barrier": 441, "reaction_energy": 120, "error": 3, "type": "loss of methane"}]}

{"reactant": "CNS/C(=C1\\NO1)C(N)P", "reactions_kj_mol": [{"product": "CNNC(=O)C(=S)C(N)P", "barrier": 46, "reaction_energy": -271, "error": 3}, {"product": "CN[S+]1NC([O-])=C1C(N)P", "barrier": 56, "reaction_energy": -158, "error": 9, "type": "[1,4] shift of a group"}, {"product": "CNS12=[NH+]C1([O-])C=2C(N)P", "barrier": 57, "reaction_energy": -150, "error": 3}, {"product": "C=N.N[C@H](P)C(=S)[C@H]1NO1", "barrier": 166, "reaction_energy": 15, "error": 3}]}

{"reactant": "C/C(=N\\O)C(C)(CO)N=O", "reactions_kj_mol": [{"product": "C=O.CC(=N\\O)/C(C)=N/O", "barrier": 132, "reaction_energy": -5, "error": 3, "type": "loss of formaldehyde"}, {"product": "CC(=C/O)/C(C)=N/O.N=O", "barrier": 164, "reaction_energy": 68, "error": 3}, {"product": "C/C(=[NH+]\\[O-])C(C)(CO)N=O", "barrier": 236, "reaction_energy": 40, "error": 3, "type": "[1,2] hydrogen shift"}]}

{"reactant": "CC[C@H]1C(N)=C1[C@@H](C=O)CCl", "reactions_kj_mol": [{"product": "CC[C@H]1C(=N)[C@]12[C@@H](O)[C@H]2CCl", "barrier": 119, "reaction_energy": 42, "error": 3}, {"product": "C=C(C=O)C1=C(N)C1CC.Cl", "barrier": 242, "reaction_energy": 30, "error": 3, "type": "loss of hydrogen chloride"}, {"product": "C=O.CCC1=C(N)C/1=C\\CCl", "barrier": 258, "reaction_energy": 110, "error": 4, "type": "loss of formaldehyde"}, {"product": "CCCC(=C=N)C(C=O)CCl", "barrier": 321, "reaction_energy": -90, "error": 3}]}

{"reactant": "B[C@H]1C=C[C@@H]1C(C)C", "reactions_kj_mol": [{"product": "B/C=C\\C=C/C(C)C", "barrier": 61, "reaction_energy": -60, "error": 2, "type": "ring opening"}]}

{"reactant": "C=C(N)OCF.CC1=C(Cl)NO1", "reactions_kj_mol": [{"product": "C[C@]1(CC(=N)OCF)ON[C@@H]1Cl", "barrier": 107, "reaction_energy": -159, "error": 4, "type": "addition"}, {"product": "C[C@H]1ON[C@]1(Cl)CC(=N)OCF", "barrier": 140, "reaction_energy": -162, "error": 4, "type": "addition"}, {"product": "C=C1ON[C@]1(Cl)[C@@](C)(N)OCF", "barrier": 151, "reaction_energy": -123, "error": 4, "type": "addition"}]}